Loss of hydrogen bromide: 6 computed examples (electronic energies, gas phase; products apart; closed-shell steps only; machine-learned potential, ±3 kJ/mol)

(reaction energy; kJ/mol)
N=C1CCC(=N)C1=C(Br)CCl → Br.N=C1CCC(=N)C1=C=CCl: 132
ClC(Br)C1CC1 → Br.ClC=C1CC1: 122
CC(C)[C@@H]1CC[C@H](Br)CC1 → Br.CC(C)C1CC=CCC1: 93
CCC(Br)(OC)SC → Br.C/C=C(\OC)SC: 84
CCCC(=S)CC(N)(O)Br → Br.CCCC(=S)CC(N)=O: -4
N[C@H]1CC[C@@]1(Cl)Br → Br.N=CC1(Cl)CC1: 87